Computed reactions, easiest found (gas phase, no zero-point energy; reactants and products apart; ±3 kJ/mol)

C=C1CC1=C.N#CC(=O)CS

| product | barrier (kJ/mol) | reaction energy (kJ/mol) | kind |
|---|---|---|---|
| O=C(CS)C1=NCC2=C(C1)C2 | 93 | -73 | [4+2] cycloaddition |
| N#CC1(CS)CC2=C(CO1)C2 | 96 | -59 | [4+2] cycloaddition |
| C=C1CC1(C)O/C(C#N)=C/S | 129 | -91 | addition |
| C=C1C=C1CC(O)(C#N)CS | 140 | -52 | addition |
| CC1=C(CSCC(=O)C#N)C1 | 143 | -100 | addition |


C[C@](N)(O)[C@H](Cl)NN

| product | barrier (kJ/mol) | reaction energy (kJ/mol) | kind |
|---|---|---|---|
| CC(N)(O)/C=N\N.Cl | 108 | 65 | loss of hydrogen chloride |
| C[C@@](N)(Cl)[C@@H](O)NN | 229 | 17 |  |
| C=C(N)C(Cl)NN.O | 247 | 85 | loss of water |
| CC(=N)C(Cl)NN.O | 288 | 71 | loss of water |
| C.NNC(Cl)C(N)=O | 373 | 15 | loss of methane |


C=C(N)C(O)=S.O=COCBr

| product | barrier (kJ/mol) | reaction energy (kJ/mol) | kind |
|---|---|---|---|
| C=C(N)C(=O)SC(O)OCBr | 45 | -14 | addition |
| N/C(CC(=O)OCBr)=C(\O)S | 144 | -58 | addition |
| C=C(N)C(=S)OC(O)OCBr | 150 | 6 | addition |
| N/C(CC(Br)OC=O)=C(\O)S | 224 | -45 | addition |